Isomers, calculated energies in kJ/mol (gas phase, no zero-point energy; best shapes found; from a machine-learned potential, ±3 kJ/mol)

ClCC1=C(C2CCC2)C=CCO1  0
C=C/C=C(\C(=O)CCl)C1CCC1  8
C=C=C/C(=C(\O)CCl)C1CCC1  99

CN(S)CN(S)CF  0
CN(S)CN(F)CS  148
CN(S)C[NH+](F)C[S-]  253

C/C=C\C(=C\N)C(=O)C1CCC1  0
C=C/C=C(\CN)C(=O)C1CCC1  50
C=C/C=C(\CN)C(O)=C1CCC1  99

C1=CC(c2ccccc2)=COC1  0
C=C/C=C(\C=O)c1ccccc1  9
C1=C[C@]2(c3ccccc3)O[C@@H]2C1  34

C/C=N\[C@H]1CNB(C)O[C@H]1C  0
C=CC(CNB(C)O)/N=C\C  48
C=C/N=C/CNB(C)OCC  82
C=COB(C)NC/C=N/CC  86
C=C/N=C/C(C)OB(C)NC  87
C=NB(C)OC(C)/C=N/CC  126

OC1=N[C@H]2[SiH2][C@@]2(F)C1  0
O=C1CC(F)([SiH3])[C]N1  49
C=C(O)N=C=C(F)[SiH3]  101
OC1=N[C]C(F)([SiH3])C1  179

CC[C@H]1CC[C@H](C)NS1  0
CCC(=S)CCC(C)N  23
CC/C(S)=C/CC(C)N  36

CC(=N)CC1(C#N)CP1  0
CC(C)=NN=C=C1CP1  221
C=C(C)/N=N/[C]C1CP1  257
C=C(C)NN=C=C1CP1  262
C=C(C)/N=N/C#CCP  274
C=C(C)NN=C=C=CP  284

CCC(=O)C(F)(F)Br  0
C=C(OC)C(F)(F)Br  81
COC(CBr)=C(F)F  116
COC1(Br)CC1(F)F  147
CO[C@]1(F)C[C@]1(F)Br  160

CC(=O)/C=C(\C)F  0
CC1(F)C=CCO1  4
CC1=CC(F)CO1  16
CC(=O)[C@H]1C[C@H]1F  63
C[C@H]1O[C@H]2[C@@H](F)[C@H]21  194